Calculated reactions, lowest barriers found (gas phase, electronic energies; products apart; closed-shell steps only; machine-learned potential, ±0.4 kcal/mol)

From C=C1[C@H](F)O[C@H](C)C[C@@]1(C)O

| product | reaction energy (kcal/mol) | barrier (kcal/mol) |
|---|---|---|
| C[C@@H]1C[C@@]2(C)O[C@@]2(C)[C@H](F)O1 | 5.7 | 69.3 |
| C=C1C(C)=C[C@@H](C)O[C@H]1F.O | 10.7 | 70.1 |
| C.C=C1C(=O)C[C@@H](C)O[C@H]1F | 9.5 | 89.8 |

From CC[C@H]1[C@H](S)C=C(N)N1C

| product | reaction energy (kcal/mol) | barrier (kcal/mol) |
|---|---|---|
| CC[C@H]1[C@H]([S-])CC(N)=[N+]1C | 8.8 | 32.0 |
| [CH2-][N+]1=C(N)C[C@@H](S)[C@@H]1CC | 29.4 | 79.2 |

From CC(C)[C@H](C)C[C@@]1(O)CO1

| product | reaction energy (kcal/mol) | barrier (kcal/mol) |
|---|---|---|
| CC(C)C(C)CC(=O)CO | -20.9 | 34.7 |
| CC(C)[C@H](C)C[C@H](O)C=O | -14.8 | 47.7 |
| CC(C)C(C)/C=C(\O)CO | -10.2 | 55.2 |
| COC(=O)CC(C)C(C)C | -30.3 | 60.4 |
| [CH2-]/[O+]=C(/O)CC(C)C(C)C | 48.6 | 62.5 |
| CC(C)C(C)C.O=C1CO1 | 14.4 | 89.9 |